Calculated start, saddle point and product (gas phase, electronic energies; machine-learned potential, ±0.5 kcal/mol)

CC1=C(C(C)O)OC1 → C=C(C)C(=O)C(C)O (ring opening)

Start (Å)
C 0.742 0.378 -2.099
C -0.136 -0.341 -1.145
C -0.533 -0.235 0.132
C -0.373 0.649 1.317
C 0.542 0.037 2.357
O 0.195 1.892 0.929
O -1.331 -1.378 0.200
C -0.964 -1.601 -1.207
H 0.188 0.729 -2.970
H 1.540 -0.270 -2.461
H 1.202 1.236 -1.615
H -1.365 0.800 1.756
H 0.169 -0.943 2.648
H 0.588 0.678 3.236
H 1.542 -0.073 1.944
H -0.400 2.305 0.300
H -0.427 -2.541 -1.315
H -1.856 -1.580 -1.831

Saddle point (Å), 28.0 kcal/mol above the start
C 0.980 0.170 -1.861
C -0.132 -0.470 -1.100
C -0.586 -0.387 0.195
C -0.492 0.675 1.246
C 0.504 0.297 2.325
O -0.073 1.921 0.709
O -1.268 -1.479 0.447
C -0.947 -1.582 -1.489
H 0.623 0.786 -2.687
H 1.631 -0.597 -2.289
H 1.576 0.799 -1.206
H -1.491 0.752 1.692
H 0.220 -0.652 2.774
H 0.528 1.067 3.092
H 1.499 0.201 1.893
H -0.675 2.159 0.003
H -0.544 -2.424 -2.053
H -2.025 -1.495 -1.513

Product (Å), -23.8 kcal/mol from the start
C 1.285 -0.376 -1.107
C -0.103 -0.901 -0.883
C -0.864 -0.540 0.358
C -0.724 0.857 0.963
C 0.440 0.919 1.932
O -0.526 1.867 -0.015
O -1.615 -1.330 0.894
C -0.723 -1.709 -1.749
H 1.304 0.712 -1.098
H 1.665 -0.731 -2.062
H 1.959 -0.729 -0.326
H -1.656 1.025 1.509
H 0.340 0.141 2.687
H 0.450 1.890 2.423
H 1.384 0.789 1.409
H -1.325 1.948 -0.539
H -0.247 -2.007 -2.673
H -1.716 -2.080 -1.541

Changing bonds at start, saddle and product (Å; atoms numbered as listed): O7-C8 1.47, 1.97, 2.81


BrC1=C2CN(CO2)C1 → C=[N+]1CC([O-])=C(Br)C1 (ring opening)

Start (Å)
Br -1.532 2.374 0.906
C -1.264 0.616 0.339
C -0.742 0.339 -0.912
C -0.232 -1.088 -0.838
N 0.633 -0.776 0.336
C 1.307 0.421 -0.204
O 0.406 1.067 -1.235
C -0.484 -0.353 1.252
H 0.344 -1.368 -1.717
H -0.965 -1.847 -0.587
H 1.515 1.146 0.579
H 2.201 0.131 -0.745
H -0.121 0.193 2.121
H -1.011 -1.245 1.581

Saddle point (Å), 4.8 kcal/mol above the start
Br -1.542 2.377 0.903
C -1.316 0.604 0.331
C -0.724 0.369 -0.892
C -0.201 -1.069 -0.838
N 0.620 -0.730 0.367
C 1.410 0.306 -0.093
O 0.246 1.148 -1.340
C -0.526 -0.332 1.264
H 0.409 -1.317 -1.701
H -0.914 -1.853 -0.602
H 1.664 1.096 0.602
H 2.138 0.033 -0.839
H -0.187 0.224 2.133
H -1.020 -1.246 1.580

Product (Å), -40.8 kcal/mol from the start
Br -2.233 2.428 0.722
C -1.096 1.057 0.166
C -0.960 0.605 -1.137
C 0.006 -0.598 -1.063
N 0.547 -0.489 0.294
C 1.719 -0.847 0.652
O -1.423 0.956 -2.225
C -0.393 0.239 1.185
H 0.813 -0.536 -1.791
H -0.532 -1.542 -1.169
H 2.040 -0.655 1.665
H 2.372 -1.314 -0.069
H 0.195 0.806 1.913
H -0.998 -0.499 1.730

Changing bonds at start, saddle and product (Å; atoms numbered as listed): C6-O7 1.51, 1.90, 4.63


CC(C)(S)C=C=S → CC(C)=CC(=S)S ([1,3] shift of a group)

Start (Å)
C -1.141 0.974 -0.412
C 0.046 0.033 -0.216
C -0.040 -1.132 -1.203
S 1.610 0.889 -0.605
C 0.029 -0.502 1.199
C 0.998 -0.386 2.076
S 2.129 -0.249 3.137
H -1.087 1.816 0.275
H -2.073 0.437 -0.224
H -1.155 1.355 -1.433
H -0.073 -0.763 -2.227
H 0.813 -1.798 -1.092
H -0.948 -1.703 -1.011
H 1.478 1.869 0.296
H -0.867 -1.025 1.515

Saddle point (Å), 35.3 kcal/mol above the start
C -1.099 0.994 -0.275
C -0.205 -0.218 -0.201
C -0.396 -1.191 -1.328
S 1.752 0.771 0.007
C 0.209 -0.729 1.090
C 1.240 0.037 1.617
S 2.063 0.217 3.024
H -0.921 1.672 0.557
H -2.130 0.636 -0.203
H -0.993 1.521 -1.222
H -0.537 -0.685 -2.280
H 0.431 -1.892 -1.398
H -1.305 -1.762 -1.116
H 1.769 2.096 0.289
H -0.161 -1.653 1.514

Product (Å), -11.6 kcal/mol from the start
C -0.757 0.890 -0.982
C -0.438 -0.371 -0.229
C -1.291 -1.551 -0.588
S 1.622 1.997 0.517
C 0.515 -0.530 0.714
C 1.489 0.412 1.255
S 2.449 -0.030 2.510
H -0.894 1.739 -0.316
H -1.671 0.757 -1.556
H 0.041 1.146 -1.680
H -1.208 -1.760 -1.656
H -1.010 -2.442 -0.032
H -2.341 -1.328 -0.392
H 2.614 2.389 1.325
H 0.597 -1.504 1.179

Changing bonds at start, saddle and product (Å; atoms numbered as listed): C2-S4 1.82, 2.20, 3.23; S4-C6 3.03, 1.84, 1.75